Addition, calculated barrier and reaction energy (gas phase, no zero-point energy; relative to separate molecules; machine-learned potential, ±0.8 kcal/mol)

(barrier, reaction energy; kcal/mol)
- F[C@@]12NC[C@@H]1O2.N=C/C=N\CS → N[C@@H](/C=N\CS)N1C[C@@H]2O[C@@]21F: 44, -16
- N=C(Cl)OCBr.O/N=C1/NOP1 → N[C@@](Cl)(OCBr)[C@]1(N=O)NOP1: 35, 3
- C/C=N/SC.C=CO/N=C/C → C=CON(C=C)C(C)NSC: 34, -2
- C1=CSCPC1.C=C(Br)OCF → FCO[C@@H](Br)C[C@@H]1C=CPCS1: 36, -30
- OC/C=C/CF.PCC(P)=S → OCC(CCF)SC(=P)CP: 22, -24
- CC1(F)CCN1.N#C/N=C(\Cl)Br → CC1(F)CC[NH+]1C(Cl)(Br)[N-]C#N: 6, 1
- C/C(Cl)=C/NO.C/C(F)=C(\C)S → CC(=S)[C@@](C)(F)[C@H](NO)[C@H](C)Cl: 25, -21
- C#CCl.C/C(=C\S)CN → C/C(=C/N)C(S)/C=C/Cl: 32, -48
- CC/C=N/C.CC1=NC1(O)F → C=N[C@@H](CC)[C@@]1(C)N[C@]1(O)F: 31, -25